Computed activation energies (gas phase, no zero-point energy)

reaction, barrier (kcal/mol)
C=C(C)/C(Cl)=C(/C=C\F)OC >> COC1(/C=C\F)CC(C)=C1Cl  37.4 ± 0.8
C=C(C)/C(Cl)=C(/C=C\F)OC >> CC/C(C)=C(/Cl)C(=O)/C=C\F  54.2 ± 0.8
COC1NCC=C1Cl >> C=O.ClC1=CNCC1  48.4 ± 0.6
COC1NCC=C1Cl >> CO.ClC1=CCN=C1  49.5 ± 0.6
COC1NCC=C1Cl >> CO.Clc1cc[nH]c1  55.3 ± 0.6
COC1NCC=C1Cl >> COC1CNC=C1Cl  59.8 ± 0.6
COC1NCC=C1Cl >> CO/C=N\C/C=C/Cl  74.0 ± 0.6
COC1NCC=C1Cl >> CO/C=N/C/C=C/Cl  74.5 ± 0.6
COC1NCC=C1Cl >> CO[C@H]1N2CC[C@@]12Cl  89.3 ± 2.1
C=C(C)C(C)(O)SCC >> C=C(C)C(C)=O.CCS  42.9 ± 0.6
C=C(C)C(C)(O)SCC >> C=C(C)C(=C)O.CCS  56.4 ± 2.1
C=C(C)C(C)(O)SCC >> C=C(C)C(=C)SCC.O  64.7 ± 0.6
C=C(C)C(C)(O)SCC >> CCSC1(C)OC1(C)C  67.0 ± 0.6
C=C(C)C(C)(O)SCC >> C=CC.CCSC(C)=O  85.9 ± 0.6
C=C(C)C(C)(O)SCC >> C.C=C(C)C(=O)SCC  89.6 ± 0.6
C=C(C)C(C)(O)SCC >> C[C@H]1CCCS[C@]1(C)O  100.7 ± 0.7